[1,3] hydrogen shift: 15 computed examples (gas phase, no zero-point energy; closed-shell steps only)

reaction energy, barrier in kJ/mol
CC1=CNC(C)(S)O1>>CC1=C[NH2+]C(C)([S-])O1  88 ± 2  126 ± 2
CNC(=S)N(C)SN>>C/N=C(/S)N(C)SN  89 ± 2  188 ± 2
CO/C(=C\S)NO>>CO/C(CS)=N\O  -58 ± 2  196 ± 2
CC1=C=CN=C1C>>C=C1NC=C=C1C  -44 ± 9  213 ± 9
CO[P+](O)(O)OCO>>COP(=O)([OH2+])OCO  114 ± 2  222 ± 2
CO/C(=C\S)NO>>C[OH+]/C(=C\S)[N-]O  202 ± 2  243 ± 2
COC(=O)CC(=[NH2+])O>>COC(=O)CC([NH3+])=O  68 ± 2  247 ± 2
CNCC(C)N=O>>CNC/C(C)=N/O  -75 ± 2  277 ± 2
CC(N=N)C(C)(C)N>>C/C(=N\N)C(C)(C)N  -29 ± 2  301 ± 2
C=CCC(=C)N(C)OCC>>C=C/C=C(/C)N(C)OCC  -18 ± 3  303 ± 3
C[C@@H](O)[C@@H](C/C=N\S)C(F)=S>>C[C@@H](O)[C@@H](CCN=S)C(F)=S  66 ± 9  306 ± 9
CC(=O)C(N)OCCO>>C/C(O)=C(/N)OCCO  35 ± 3  313 ± 3
CC1(C)C=CC(=O)C1>>CC1(C)C=CC(O)=C1  58 ± 1  316 ± 2
C=C(N)COCC(C)C>>[CH-]=C([NH3+])COCC(C)C  313 ± 3  331 ± 3
C=C1N(C)CC1(C)Cl>>[CH-]=C1[NH+](C)CC1(C)Cl  253 ± 2  346 ± 2